Calculated reactions, lowest barriers found (electronic energies, gas phase; products apart; closed-shell steps only; machine-learned potential)

From CN=C=C(C)C(C)=N

| product | barrier (eV) | reaction energy (eV) | kind |
|---|---|---|---|
| C/N=C/C1(C)CC1=N | 2.72 ± 0.09 | +0.80 ± 0.02 |  |
| C=C(/C=N/C)C(C)=N | 3.13 ± 0.03 | -0.12 ± 0.02 | [1,3] hydrogen shift |
| C.CN=C=C(C)C#N | 4.08 ± 0.09 | +0.37 ± 0.02 | loss of methane |

From C[SiH2]CCCC(C)(C)C

| product | barrier (eV) | reaction energy (eV) | kind |
|---|---|---|---|
| CCCC(C)(C)C[SiH2]C | 3.93 ± 0.03 | +0.05 ± 0.03 |  |
| C=[SiH]C.CCC(C)(C)C | 4.17 ± 0.09 | +1.77 ± 0.03 |  |
| C=C[SiH2]C.CC(C)(C)C | 4.75 ± 0.03 | +0.96 ± 0.03 |  |